Easiest computed reactions found for CP(C)/C=C/CCl, by partner (gas phase, no zero-point energy; relative to separate molecules; closed-shell steps only; machine-learned potential)

barrier and reaction energy in eV
formaldehyde oxide → CP1(C)(/C=C/CCl)COO1   -0.21 ± 0.03   -1.82 ± 0.03
dimethylborane → CB(C)C(CCCl)P(C)C   0.10 ± 0.03   -1.48 ± 0.03
nitrone → CN1C[C@@H](P(C)C)[C@H](CCl)O1   0.59 ± 0.03   -1.40 ± 0.03
furan → CP(C)[C@@H]1[C@@H](CCl)[C@H]2C=C[C@@H]1O2   1.05 ± 0.04   -0.58 ± 0.04
vinyl alcohol → CP(C)CC(CCl)CC=O   1.14 ± 0.03   -1.40 ± 0.03
boron trifluoride → CP(C)[C@@H](B(F)F)[C@H](F)CCl   1.59 ± 0.03   0.69 ± 0.03
phosphine → CP(C)CC(P)CCl   1.89 ± 0.02   -1.04 ± 0.02
methanethiol → CSC(CCCl)P(C)C   1.92 ± 0.09   -1.02 ± 0.03
hydroxylamine → CP(C)C(CCCl)NO   1.95 ± 0.03   -0.79 ± 0.03
hydrogen fluoride → CP(C)CC(F)CCl   1.96 ± 0.02   -0.61 ± 0.02
hydrazine → CP(C)CC(CCl)NN   2.08 ± 0.03   -0.97 ± 0.03
hydrogen sulfide → CP(C)CC(S)CCl   2.08 ± 0.02   -0.90 ± 0.02
water → CP(C)CC(O)CCl   2.31 ± 0.02   -0.63 ± 0.02